Substituent effects on [R]CC(O)CO, computed (gas phase, no zero-point energy; products apart; closed-shell steps only; lowest routes found; ±1.9 kJ/mol)

R = cyanomethyl: N#CCCC(O)CO → CCC#N.O=CCO

| R | barrier relative to R = H (kJ/mol) | reaction energy (kJ/mol) |
|---|---|---|
| vinyl | -198 | +65 |
| trimethylsilyl | -49 | +51 |
| silyl | -31 | +52 |
| 4-methoxyphenyl | -14 | +68 |
| 4-chlorophenyl | -13 | +65 |
| tert-butyl | -13 | +52 |
| 4-(trifluoromethyl)phenyl | -13 | +64 |
| cyclobutyl | -13 | +61 |
| 4-fluorophenyl | -12 | +66 |
| 4-methylphenyl | -11 | +68 |
| ethyl | -11 | +61 |
| 4-cyanophenyl | -11 | +63 |
| 2-thienyl | -10 | +67 |
| 4-pyridyl | -8 | +59 |
| dimethylphosphino | -7 | +57 |
| 2-furyl | -7 | +64 |
| isopropenyl | -6 | +57 |
| cyclopropyl | -5 | +62 |
| methyl | -4 | +58 |
| acetyl | -4 | +72 |
| ethynyl | -3 | +60 |
| phenyl | -3 | +67 |
| oxiranyl | -2 | +68 |
| H | 0 | +52 |
| aminomethyl | 0 | +69 |
| methoxymethyl | 0 | +56 |
| difluoromethyl | +2 | +56 |
| dihydroxyboryl | +2 | +81 |
| benzyl | +3 | +63 |
| hydroxymethyl | +6 | +63 |
| cyanomethyl | +6 | +64 |
| bromo | +7 | +70 |
| fluoromethyl | +7 | +62 |
| 2-oxopropyl | +9 | +69 |
| chloromethyl | +9 | +62 |
| cyano | +12 | +58 |
| trifluoromethyl | +13 | +53 |
| acetoxy | +18 | +69 |
| 2-hydroxyethyl | +32 | +72 |
(R = H: 382 kJ/mol)